Isomers by computed energy, kJ/mol (gas phase, electronic energies; best shapes found; ±2 kJ/mol)

CC(C)CCCC(=O)Cl < CC1(C)CCCC(Cl)O1 < CC(C)=CCCC(O)Cl < C=C(C)CCCC(O)Cl < CC(C)(O)CC/C=C/Cl
0, 13, 68, 73, 81

---

C=C(C)C(O)C#N < C=C(C)C(=O)C=N < C=C(C)C1(O)C=N1 < [CH]/N=C(/O)C(=C)C < CC1(C)OC12C=N2
0, 11, 136, 181, 213

---

CCC/C=C(/SC)C(=N)P < CCC/C=C(/SC)C1NP1 < C=C/C(SC)=C(/P)NCC
0, 13, 27

---

NC1=CCNC1=S < NC1=CNCC1=S < N=C(C=S)C1CN1 < C=NCC(N)=C=S < NC(=C=S)C1CN1 < N[C@]1(C=S)[C@H]2CN21 < NC1=C(S)N2CC12 < N=C([C]S)C1CN1
0, 57, 206, 213, 243, 285, 287, 386

---

CC(C=N)NSS < CC(C=N)[NH2+]S[S-] < C[C@H]1[C@@H](N)N1SS
0, 63, 70

---

C[Si](C)(N)CCN < CN[Si](C)(C)CN < CN[SiH](C)CCN
0, 56, 89